Hydrogen shift, calculated barrier and reaction energy (electronic energies, gas phase; closed-shell steps only; from a machine-learned potential)

barrier, reaction energy in kcal/mol
- CC1=NCCC=CC1=S → CC1=[NH+]CC=CC=C1[S-]: 48.7 ± 0.6, 9.1 ± 0.6
- N#CC1=NNCS1 → N#CC1[N-][NH+]=CS1: 60.8 ± 0.5, 23.3 ± 0.5
- N#CC1=NNCS1 → N#C[C-]1N=NC[SH+]1: 63.4 ± 0.5, 44.5 ± 0.5
- Cn1[nH]c(=N)c(C#N)c1N → CN1N=C([NH-])C(C#N)C1=[NH2+]: 66.7 ± 0.8, 23.2 ± 0.7
- CCC1=CSCS1 → CCC1C=[S+][CH-]S1: 67.2 ± 0.5, 33.8 ± 0.5
- [SiH3]CN1CC[C@H]2C[C@@H]1CS2 → [SiH3]C[NH+]1CCC2[CH-]C1CS2: 69.3 ± 0.7, 63.0 ± 0.7
- C#CC1=NSCN1C(=C)C#N → C#CC1N=[S+][CH-]N1C(=C)C#N: 73.2 ± 0.8, 31.6 ± 0.8
- CNC1CCCN1 → CNC1C[CH-]C[NH2+]1: 79.3 ± 0.5, 68.1 ± 0.5
- COC(=O)C/C([O-])=C\C(=O)Cc1cccs1 → COC(=O)CC(=O)CC(=O)C[c-]1cc[c-][s+]1: 88.6 ± 1.1, 43.2 ± 1.1